Isomers by computed energy, kJ/mol (gas phase, no zero-point energy; best shapes found; machine-learned potential)

| isomer | energy |
|---|---|
| CCC(=O)C(F)=C=S | 0 |
| CCC(=O)SC#CF | 89 ± 2 |
| C/C=C(\O)SC#CF | 159 ± 2 |

---

| isomer | energy |
|---|---|
| CNSCC(C)CCNC=O | 0 |
| C[C@@H](CCN)[C@@H]1SNC[C@H]1O | 29 ± 3 |
| CNS[C@H](C=O)[C@@H](C)CCN | 61 ± 3 |
| CNS/C(=C/O)C(C)CCN | 83 ± 3 |

---

| isomer | energy |
|---|---|
| OC1SCC2=NCCC(S)=C21 | 0 |
| C=NC1=C(C(C)=S)C(O)SC1 | 87 ± 3 |
| C=NC1=CSC(O)/C1=C(/C)S | 91 ± 3 |
| C=NC1=C2[C@@H](OC[C@H]2S)SC1 | 107 ± 3 |
| C=NC1=C(C(=C)S)C(O)SC1 | 108 ± 3 |
| C=C=C1/C(=N\CS)CSC1O | 164 ± 3 |

---

| isomer | energy |
|---|---|
| C=C1S/C(=N\O)OC1C | 0 |
| C=C1ON=C(OCC)S1 | 31 ± 3 |
| C#CSC(=O)N(O)CC | 98 ± 3 |
| C#CS/C(=N\O)OCC | 164 ± 3 |
| O/N=C1/OCCC[C]S1 | 240 ± 3 |

---

| isomer | energy |
|---|---|
| N=C(O)CC(O)O | 0 |
| O/N=C\CC(O)O | 171 ± 2 |
| ON[C@H]1C[C@H](O)O1 | 247 ± 2 |

---

| isomer | energy |
|---|---|
| COC1=NC(C=N)=C(C)C1 | 0 |
| C=C(OC)N(C#CC)C=N | 207 ± 3 |
| C=C1OCC(C)[C]N1C=N | 222 ± 3 |

---

| isomer | energy |
|---|---|
| O=C1OC(Cl)CS1 | 0 |
| O=C1OCC(Cl)S1 | 11 ± 2 |
| O=COCC(=S)Cl | 85 ± 2 |
| O=C(S)O/C=C/Cl | 90 ± 2 |
| O=CSC(Cl)C=O | 100 ± 2 |
| O[C-]1OC=C[S+]1Cl | 188 ± 2 |

---

| isomer | energy |
|---|---|
| C/C=C1/C(C)=C(S)C(=O)C1N | 0 |
| C/C=C1\C(C)=C(S)C(=O)C1N | 11 ± 3 |
| C/C(=C\C(C)C=N)C(S)=C=O | 133 ± 3 |
| C/C(=C1/SC1=O)[C@@H]1[C@H](C)[C@H]1N | 185 ± 3 |
| C/C(C(S)=C=O)=C1\[C@H](C)[C@H]1N | 216 ± 3 |

---

| isomer | energy |
|---|---|
| OC1CCOCO1 | 0 |
| O=CCCOCO | 36 ± 1 |
| C=CC(O)OCO | 51 ± 1 |
| O/C=C/COCO | 72 ± 1 |

---

| isomer | energy |
|---|---|
| CC(Br)CP | 0 |
| CC(P)CBr | 4 ± 1 |
| CCC(P)Br | 10 ± 1 |